Calculated reactions (electronic energies, gas phase; closed-shell steps only)

reaction, barrier (kcal/mol)
C[Si](C)(C)O/C=C/F >> C#CO[Si](C)(C)C.F  80 ± 1
C[Si](C)(C)O/C=C/F >> C[Si]1(C)CC(F)CO1  108 ± 1
CC1(N)OCC=C1CCl >> CC(=N)/C(=C\CO)CCl  54 ± 1
CC1(N)OCC=C1CCl >> C=C1C=COC1(C)N.Cl  58 ± 1
CC1(N)OCC=C1CCl >> Cc1occc1CCl.N  58 ± 1
CC1(N)OCC=C1CCl >> C.Nc1occc1CCl  72 ± 1
CC1(N)OCC=C1CCl >> C=C1OCC=C1CCl.N  75 ± 1
CC1(N)OCC=C1CCl >> CC(=N)OC/C=C/CCl  77 ± 1
CC1(N)OCC=C1CCl >> C[C@]12N[C@@]1(CCl)CCO2  78 ± 1
CC1(N)OCC=C1CCl >> C=C(/C=C\O)C(C)(N)Cl  79 ± 1
CC1(N)OCC=C1CCl >> C=C(/C=C\O)C(C)=N.Cl  79 ± 1
CCOC(C)(Cl)SCC >> C=C(OCC)SCC.Cl  26 ± 1
CCOC(C)(Cl)SCC >> C=C.CCSC(C)(O)Cl  71 ± 1
CCOC(C)(Cl)SCC >> CCCl.CCOC(C)=S  71 ± 1
CCOC(C)(Cl)SCC >> C=C(Cl)SCC.CCO  79 ± 1
CCOC(C)(Cl)SCC >> C=C.CCOC(C)(S)Cl  79 ± 1
CC(=O)C(=N)C1N=C[SiH2]1 >> CC(=O)C1=CN=C[SiH2]N1  22 ± 1
CC(=O)C(=N)C1N=C[SiH2]1 >> CC(=O)/C(N)=C1\N=C[SiH2]1  63 ± 1
CC(=O)C(=N)C1N=C[SiH2]1 >> CC(=C=N)OC1N=C[SiH2]1  65 ± 1
[BH3-]/[O+]=C(\C)OC(=O)CCC >> BOC(=C)OC(=O)CCC.[H][H]  31 ± 1
[BH3-]/[O+]=C(\C)OC(=O)CCC >> [BH3-]/[O+]=C(\C)OCCC.[C-]#[O+]  78 ± 1
CO/C(C)=C1/C=NOC1 >> C.CC(=O)c1cnoc1  53 ± 2
CO/C(C)=C1/C=NOC1 >> CO/C(C)=C(/C=N)C=O  56 ± 2
CO/C(C)=C1/C=NOC1 >> CO/C(C)=C1/[C]NOC1  69 ± 1
CO/C(C)=C1/C=NOC1 >> C=C=C1C=NOC1.CO  80 ± 1
CO/C(C)=C1/C=NOC1 >> C=C(OC)C1=CNOC1  92 ± 1
N/C([O-])=C\F >> [NH-]/C(O)=C\F  37 ± 1
N/C([O-])=C\F >> N/C(O)=[C-]\F  62 ± 1
CCCCN(O)C=O >> C=CCC.O/C=N/O  60 ± 1
CCCCN(O)C=O >> CCC/C=N/C=O.O  72 ± 1
CCCCN(O)C=O >> CCC/C=N\C=O.O  72 ± 1